Easiest reactions found, calculated (gas phase, electronic energies; relative to the pair in contact; products in contact; closed-shell steps only; machine-learned potential, ±0.7 kcal/mol)

NC(=O)Cc1cccs1.[Cl-]
* Cl.O=C1C/C(=C\C=C/[S-])N1, ΔE 66 kcal/mol, barrier 88 kcal/mol